Calculated relative energies of isomers, kJ/mol (electronic energies, gas phase; best shapes found; machine-learned potential, ±3 kJ/mol)

isomer,energy
CCCOC1(C)CCS1,0
C=C(CCS)OCCC,7
CCCO/C(C)=C/CS,8

---

isomer,energy
FC1=CO[C@H](Cl)[C@H]1Br,0
O=C/C(F)=C\C(Cl)Br,6
O=C[C@@]1(F)[C@H](Cl)[C@H]1Br,54

---

isomer,energy
C=C1SCC=C1N,0
C#CC(N)C(=C)S,184
C=C1SC[C-]2[NH2+]C12,267

---

isomer,energy
CSC1=CCC(=O)CC1,0
CSC1=CC[C@]2(O)C[C@H]12,94
CSC1=C[C@H]2O[C@H]2CC1,99
C=C/C(=C\CC=O)SC,107
C/C=C(\CC=C=O)SC,108